Easiest reactions found, calculated (electronic energies, gas phase; reactants and products apart; closed-shell steps only; from a machine-learned potential)

Reactions of C=CNCCNC
- C=CNC.CC=N: Ea = 238 ± 2 kJ/mol; ΔE = 41 ± 2 kJ/mol
- CC1NCCN1C: Ea = 241 ± 2 kJ/mol; ΔE = -57 ± 2 kJ/mol
- C/C=N/CCNC: Ea = 272 ± 2 kJ/mol; ΔE = -24 ± 2 kJ/mol
- C1CNCCNC1: Ea = 445 ± 2 kJ/mol; ΔE = -42 ± 2 kJ/mol

---

Reactions of N=C[C@H]1C[C@H]1N.NCSC1=CN1
- NCS[C@]1([C@@H](N)[C@H]2C[C@H]2N)C=N1: Ea = 42 ± 4 kJ/mol; ΔE = -220 ± 4 kJ/mol

---

Reactions of C[C@]1(P)C(=C=CCCl)[C@H]1N
- CC(P)(C#CCCCl)C=N: Ea = 131 ± 3 kJ/mol; ΔE = -82 ± 3 kJ/mol
- CC(P)(C#C/C=C\Cl)CN: Ea = 240 ± 3 kJ/mol; ΔE = -65 ± 3 kJ/mol
- C[C@@H](P)[C@H](N)C#C/C=C\Cl: Ea = 260 ± 3 kJ/mol; ΔE = -61 ± 3 kJ/mol

---

Reactions of C/C(O)=N/CN.CCC(=S)BS
- CCC1=[B-](S)[S+]1N(CN)C(C)O: Ea = 175 ± 4 kJ/mol; ΔE = 55 ± 4 kJ/mol
- C/C(=N/CN)O[BH-](S)C#[S+].CC: Ea = 230 ± 4 kJ/mol; ΔE = 44 ± 4 kJ/mol
- CCC1(SNC/N=C(/C)O)[BH2-][SH+]1: Ea = 344 ± 9 kJ/mol; ΔE = 60 ± 4 kJ/mol

---

Reactions of ONC1ON[SiH2]1
- N=CON[SiH2]O: Ea = 82 ± 2 kJ/mol; ΔE = -371 ± 2 kJ/mol
- O/N=C\[SiH2]NO: Ea = 202 ± 2 kJ/mol; ΔE = -94 ± 2 kJ/mol
- OC1N[SiH2]NO1: Ea = 242 ± 9 kJ/mol; ΔE = -318 ± 2 kJ/mol

---

Reactions of C=C(O/C=C/S)C(C)CCC
- CCCC(C)/C(C)=[O+]/C=C/[S-]: Ea = 216 ± 3 kJ/mol; ΔE = 128 ± 3 kJ/mol
- C=C(OCC=S)C(C)CCC: Ea = 252 ± 3 kJ/mol; ΔE = 9 ± 3 kJ/mol
- C#CS.CCCC(C)C(C)=O: Ea = 257 ± 3 kJ/mol; ΔE = 80 ± 3 kJ/mol
- C=C=C(C)CCC.O=CCS: Ea = 269 ± 3 kJ/mol; ΔE = 89 ± 3 kJ/mol
- C=C1O[C@H](CS)[C@@H](CC)[C@@H]1C: Ea = 368 ± 3 kJ/mol; ΔE = -79 ± 3 kJ/mol